Calculated reactions, lowest barriers found (electronic energies, gas phase; products in contact; ±0.5 kcal/mol)

reactant: CC(=O)CS(=O)[O-]
product: C/C([O-])=C\S(=O)O
barrier: 38.4 kcal/mol
reaction energy: 19.3 kcal/mol

reactant: CC(=O)CS(=O)[O-]
product: C/C([O-])=C/S(=O)O
barrier: 40.9 kcal/mol
reaction energy: 20.1 kcal/mol

reactant: CC(=O)CS(=O)[O-]
product: C=S=O.CC(=O)[O-]
barrier: 44.1 kcal/mol
reaction energy: 12.3 kcal/mol

---

reactant: C[C@]12C[C@]1(C)N2
product: C=C(C)C(C)=N
barrier: 33.3 kcal/mol
reaction energy: -41.8 kcal/mol

reactant: C[C@]12C[C@]1(C)N2
product: C=C1CC1(C)N
barrier: 73.8 kcal/mol
reaction energy: -12.3 kcal/mol